Hydrogen shift: 12 computed examples (electronic energies, gas phase; closed-shell steps only)

reaction energy in kcal/mol
CCC1NNPCO1>>CC[C-]1N[NH2+]PCO1  +82 ± 1
OC1=NCCC(F)C1=S>>OC1=[N+]=CC[C@@H](F)[C@H]1[S-]  +42 ± 2
CC1C(=N)N(C)/C(=C/O)N1N>>CC1=C([NH-])[NH+](C)/C(=C/O)N1N  +51 ± 1
CC(C)C1=NN(C)C(Br)=CC1>>CC(C)C1=CC=C(Br)[NH+](C)[N-]1  +29 ± 1
CSCN1CCC(=O)C(Br)=N1>>CSC[N+]1=NC(Br)C([O-])=CC1  +49 ± 2
Cc1ccc(CC(=N)O)cc1>>CC1=CC/C(=C\C(=N)O)C=C1  +29 ± 1
COC1CN(C)C1(C)C>>CO[C-]1C[NH+](C)C1(C)C  +65 ± 1
S=C1CCC=CNC1>>[S-]C1CC=CC=[NH+]C1  +26 ± 2
FC(F)(F)OC1CN=NN1>>FC(F)(F)OC1=[NH+][N-]NC1  +41 ± 1
N=C1C(N)=[NH+]O/C1=N/[O-]>>N=C1C(N)=NOC1N=O  -17 ± 1
CCC1NNPCO1>>CCC1[NH2+]N[P-]CO1  +45 ± 1
CC1CN=NN1>>CC1=[NH+][N-]NC1  +34 ± 1